Dissociation: 5 computed examples (electronic energies, gas phase; products in contact; closed-shell steps only)

(reaction energy, barrier; kcal/mol)
COC(N)(Cl)COC(C)C → COC(=[NH2+])COC(C)C.[Cl-]: 3.4 ± 0.7, 17.1 ± 0.7
CC(C)(C)[S+]=C=NCS → C=[SH+].CC(C)(C)SC#N: 16.0 ± 0.7, 24.2 ± 0.6
O=[N+]([O-])NC(=S)NBr → N=C([S-])NBr.O=[N+]=O: 36.3 ± 2.1, 38.9 ± 2.1
CN(C)NC(=S)N[N+](=O)[O-] → CN(C)NC(=N)[S-].O=[N+]=O: 33.4 ± 2.1, 39.4 ± 2.1
CC(C)(NN)ON → CC(C)=[NH+]N.N[O-]: 58.0 ± 2.1, 60.3 ± 2.1